Computed reactions and their energies (gas phase, electronic energies; products apart; machine-learned potential, ±0.3 kcal/mol)

C[C@@H]1C2=C(O)C=C[C@H]21
- C/C=C1\C=CC=C1O: reaction energy -37.5 kcal/mol
- Cc1cccc(O)c1: reaction energy -72.1 kcal/mol
- C[C@H]1[C@@H]2C=CC(=O)[C@H]12: reaction energy -40.9 kcal/mol
- C[C@H]1C2=CC=C(O)[C@@H]21: reaction energy +1.8 kcal/mol
- CC1C2=C1C(O)=CC2: reaction energy +21.0 kcal/mol
- C=CC1C=CC(O)=C1: reaction energy -32.2 kcal/mol
- CC1=C2C(O)=CCC12: reaction energy +18.0 kcal/mol

---

CSC(=C=O)NN(C)C
- CSC(=N)C(=O)N(C)C: reaction energy -51.5 kcal/mol
- C=NC.CSC(=N)C=O: reaction energy -15.8 kcal/mol
- CC(=O)C(=S)NN(C)C: reaction energy -29.1 kcal/mol